Isomers by computed energy, kJ/mol (gas phase, electronic energies; best shapes found; ±2 kJ/mol)

CC1=NC=NC1C  0
CC1=NC=NCC1  23
CC1=NCN=CC1  31
C[C@@]12C[C@@H]1NC=N2  73
C=C/C(C)=N\C=N  89

---

NN1CCC=CC1=O  0
CC1C=CN(N)C1=O  5
C=C1CC(=O)N(N)C1  14
NN1C[C@@H]2C[C@@H]2C1=O  38
N/N=C/[C@@H]1C[C@@H]1C=O  141
[O-]C1=CC2C[NH2+]N1C2  233
NNCC1CC1=C=O  239
[NH3+]N1[CH-][C@@H]2C[C@@H]2C1=O  340

---

B[C@@H]1C[C@H](C)[C@H](C)O1  0
B/C=C/[C@H](C)[C@H](C)O  8
BC(O)C/C(C)=C\C  50
B[C@@H](O)C[C@H](C)C=C  57
[BH3-][C@H]1C=[O+][C@@H](C)[C@H]1C  62

---

O=C1NC(Br)C=C1F  0
O=C1C(F)=CNC1Br  70
N=CC(Br)C(F)=C=O  181
O=C=C(F)[C@@H]1N[C@H]1Br  254
O=C[C@@]1(F)[C@H]2[C@H](Br)N21  281